Isomers, calculated energies in kJ/mol (electronic energies, gas phase; best shapes found)

CC1(Br)CCSC1=S < S=C1SCCC1CBr < CC1(C(=S)Br)CCS1 < CC(Br)(C=S)CC=S
0, 8 ± 2, 105 ± 2, 131 ± 2

OCC1=NCNCC1 < OCC1=CCNCN1 < O/C=C1\CCNCN1 < C=N/C(=C\O)CCN < C1CC2(CO2)NCN1 < OCC1=CC[NH2+]C[N-]1
0, 24 ± 2, 38 ± 2, 62 ± 2, 78 ± 2, 168 ± 2

C=C=C1O/C(=N/O)COC1=S < C=CC(=O)C(=S)O/C=C\N=O < C=C=C(OC(=C)N=O)C(=O)S < C=C=C1OC(N=O)COC1=S < C#CC1=C(S)OCC(N=O)O1 < C=C1C2=C([S-])OCC(O2)[N+]1=O < C=C=C1O/C(=N/[O-])COC1=[SH+]
0, 11 ± 3, 75 ± 3, 78 ± 3, 100 ± 3, 122 ± 9, 223 ± 9

CC1NC(=O)C=C1O < CC(N)C(O)=C=C=O < C[C@H]1N[C@]1(O)C=C=O < CC(N)C(=O)C#CO
0, 171 ± 2, 213 ± 2, 246 ± 2